Computed reactions and barriers (electronic energies, gas phase; closed-shell steps only; from a machine-learned potential)

CN(C)C1=N[O:1]C[CH2:2]1>>CN(C)C1=[CH:2]C[OH+:1][N-]1
broken C2-H3; formed O1-H3
barrier 3.06 ± 0.02 eV; ΔE = +2.63 ± 0.02 eV

CN(C)C1=N[O:2][CH2:1][CH2:3]1>>CN(C)/C(N=[O:2])=[CH:3]/[CH3:1]
broken C1-O2, C3-H4; formed C1-H4
barrier 3.64 ± 0.02 eV; ΔE = +1.31 ± 0.02 eV

CN(C)[C:2]1=[N:1]OC[CH2:3]1>>CN(C)[C@H:2]1[N:1]2OC[C@H:3]21
broken C3-H4; formed N1-C3, C2-H4
barrier 3.72 ± 0.09 eV; ΔE = +2.17 ± 0.02 eV

CN(C)[C:3]1=N[O:2][CH2:1][CH2:4]1>>CN(C)[CH:3](N=[O:2])[CH:4]=[CH2:1]
broken C1-O2, C4-H5; formed C3-H5
barrier 3.76 ± 0.03 eV; ΔE = +1.50 ± 0.02 eV

C[C:1]1=N[O:2][CH2:3]C1>>C[C:1]1(N=[O:2])C[CH2:3]1
broken O2-C3; formed C1-C3
barrier 2.70 ± 0.09 eV; ΔE = +1.28 ± 0.02 eV

CC1=N[O:1]C[CH2:2]1>>CC1=[CH:2]C[OH+:1][N-]1
broken C2-H3; formed O1-H3
barrier 3.11 ± 0.02 eV; ΔE = +2.55 ± 0.02 eV

C1CC([CH3:2])=[N:1]O1>>C1CC(=[CH2:2])[NH:1]O1
broken C2-H3; formed N1-H3
barrier 3.33 ± 0.02 eV; ΔE = +0.79 ± 0.02 eV

CC1=N[O:2][CH2:1][CH2:3]1>>C/C(N=[O:2])=[CH:3]/[CH3:1]
broken C1-O2, C3-H4; formed C1-H4
barrier 3.52 ± 0.02 eV; ΔE = +0.96 ± 0.02 eV

C[C:3]1=N[O:2][CH2:1][CH2:4]1>>C[CH:3](N=[O:2])[CH:4]=[CH2:1]
broken C1-O2, C4-H5; formed C3-H5
barrier 3.69 ± 0.02 eV; ΔE = +1.28 ± 0.02 eV

C[C:3]1=[N:2]O[CH2:1]C1>>C[C@@:3]12C[C@@H:1]1O[NH:2]2
broken C1-H4; formed C1-C3, N2-H4
barrier 4.24 ± 0.02 eV; ΔE = +2.12 ± 0.02 eV